Computed reactant, transition state and product (electronic energies, gas phase; ±0.8 kcal/mol)

C=C1CC/C(=C(\O)Cl)P(C)C1 → C=C1CC/C(=P\C)C(O)(Cl)C1 ([3,3] sigmatropic shift)

Start (Å)
C -2.0 1.0 -1.6
C -0.8 0.8 -1.2
C -0.2 1.6 -0.1
C -0.1 0.8 1.2
C -0.0 -0.7 0.9
C -0.6 -1.6 1.8
O -1.2 -1.1 2.9
Cl -0.5 -3.3 1.6
P 0.9 -1.3 -0.5
C 2.5 -0.5 -0.3
C 0.1 -0.2 -1.8
H -2.7 1.8 -1.2
H -2.5 0.4 -2.4
H 0.8 1.9 -0.4
H -0.8 2.5 0.1
H -1.1 0.9 1.8
H 0.7 1.1 1.8
H -1.6 -1.9 3.3
H 2.4 0.5 -0.1
H 3.0 -1.0 0.5
H 3.1 -0.7 -1.2
H -0.4 -0.8 -2.5
H 0.9 0.3 -2.3

Saddle point (Å), 36 kcal/mol above the start
C -1.9 -0.1 -0.5
C -0.8 0.6 -1.0
C -0.2 1.6 -0.1
C 0.3 0.8 1.3
C 0.2 -0.7 1.0
C -1.2 -1.1 1.0
O -1.9 -0.7 2.0
Cl -1.5 -2.8 0.5
P 1.2 -1.3 -0.3
C 2.7 -0.3 -0.3
C 0.2 -0.2 -1.8
H -2.6 0.5 0.0
H -2.3 -0.8 -1.1
H 0.7 2.1 -0.5
H -0.9 2.3 0.2
H -0.3 1.1 2.1
H 1.3 1.1 1.4
H -2.8 -0.9 1.8
H 2.5 0.8 -0.3
H 3.2 -0.5 0.7
H 3.3 -0.6 -1.1
H -0.3 -0.9 -2.5
H 1.0 0.4 -2.2

Product (Å), +6 kcal/mol from the start
C -1.9 -0.1 -0.3
C -1.0 0.7 -1.2
C 0.1 1.5 -0.5
C 0.4 0.9 0.8
C 0.4 -0.6 0.7
C -1.0 -1.1 0.5
O -1.6 -1.4 1.7
Cl -1.1 -2.6 -0.6
P 1.7 -1.7 0.7
C 3.1 -0.6 1.1
C -1.2 0.7 -2.5
H -2.3 0.6 0.5
H -2.7 -0.5 -0.8
H 1.0 1.5 -1.2
H -0.2 2.5 -0.3
H -0.3 1.1 1.6
H 1.4 1.2 1.2
H -2.5 -1.7 1.6
H 3.2 0.1 0.3
H 3.0 -0.2 2.1
H 4.0 -1.3 1.1
H -2.0 0.2 -3.0
H -0.5 1.3 -3.2

Changing bonds at start, saddle and product (Å; atoms numbered as listed): P9–C11 1.87, 2.15, 4.96; C1–C6 4.54, 1.93, 1.54